Calculated reaction energies (gas phase, no zero-point energy; machine-learned potential, ±0.6 kcal/mol)

CN/C(C)=C(\C)C#CCl
* C=C(NC)C(C)=C=CCl, reaction energy -5.6 kcal/mol
* C/N=C(\C)C(C)C#CCl, reaction energy +1.7 kcal/mol
* CN[C@@H]1C[C@@]1(C)C#CCl, reaction energy +15.1 kcal/mol